Calculated reactions and barriers (electronic energies, gas phase; reactants and products apart; closed-shell steps only; machine-learned potential, ±3 kJ/mol)

N=C[C:1]1(ON)N[CH2:2]1 → N=C[C-:1]([NH+]=[CH2:2])ON (ring opening): broken C1-C2; activation energy 190 kJ/mol, reaction energy +58 kJ/mol

N=[CH:1]C1(ON)C[NH:2]1 → N=[C-:1]C1(ON)C[NH2+:2]1 ([1,3] hydrogen shift): broken C1-H3; formed N2-H3; activation energy 300 kJ/mol, reaction energy +281 kJ/mol

N=[CH:1][C:2]1(ON)C[NH:3]1 → N=[CH:1][NH:3]C[C:2]ON (rearrangement): broken C1-C2, C2-N3; formed C1-N3; activation energy 304 kJ/mol, reaction energy +129 kJ/mol

Cl/[CH:2]=C(\Br)[NH2:1].O/[CH:3]=[N:4]\O → O[C@H:3]([C@@H:2](Cl)C(Br)=[NH:1])[NH:4]O (addition): broken N1-H5; formed C2-C3, H5-N4; activation energy 107 kJ/mol, reaction energy -49 kJ/mol

N/[C:1](Br)=[CH:2]/Cl.O/N=C\[OH:3] → N[C:1](Br)([CH2:2]Cl)[O:3]/C=N\O (addition): broken O3-H4; formed C1-O3, C2-H4; activation energy 187 kJ/mol, reaction energy -63 kJ/mol

CO/C(C#N)=C(/C)[NH:1][CH2:2][OH:3] → CO/C(C#N)=C(/C)[NH2:1].[CH2:2]=[O:3] (loss of formaldehyde): broken N1-C2, O3-H4; formed N1-H4; activation energy 208 kJ/mol, reaction energy +69 kJ/mol

CO/C(C#N)=C(/C)[NH:1][CH2:2][OH:3] → CO/C(C#N)=C(/C)[N:1]=[CH2:2].[OH2:3] (loss of water): broken N1-H4, C2-O3; formed O3-H4; activation energy 257 kJ/mol, reaction energy +75 kJ/mol

CO/C(C#N)=C(/[CH3:1])[NH:2]CO → CO[C-](C#N)C(=[CH2:1])[NH2+:2]CO ([1,3] hydrogen shift): broken C1-H3; formed N2-H3; activation energy 328 kJ/mol, reaction energy +203 kJ/mol